Substituent effects on [R]C=C=O with methaniminium (hydrogen transfer between molecules), calculated (gas phase, no zero-point energy; relative to the pair in contact; products in contact; lowest routes found; ±0.5 kcal/mol)

R = phenyl: C=[NH2+].O=C=Cc1ccccc1 → C=N.[O+]#CCc1ccccc1

R,barrier relative to R = H / kcal/mol,reaction energy / kcal/mol
dimethylphosphino,0,3
H,0,5
chloro,2,9
vinyl,4,9
phenyl,5,9
(R = H: 7 kcal/mol)